Isomers by computed energy, kJ/mol (electronic energies, gas phase; best shapes found; ±2 kJ/mol)

| isomer | energy |
|---|---|
| C=C(C)C/C=C(/C)Br | 0 |
| C=C(C)C/C(Br)=C/C | 1 |
| C=C(Br)C1CC1(C)C | 29 |
| C/C(Br)=C/[C@H]1C[C@@H]1C | 33 |

| isomer | energy |
|---|---|
| C#CN(C)C(N)C(=N)Cl | 0 |
| C#CN(C)/C(N)=C(\N)Cl | 16 |
| CN1[C-]=C[NH2+]C1C(=N)Cl | 141 |

| isomer | energy |
|---|---|
| CCC(C)C(=S)C(C)(C)Br | 0 |
| CC[C@H](C)C(=S)[C@@H](C)CBr | 8 |
| CC/C(C)=C(/S)C(C)(C)Br | 32 |

| isomer | energy |
|---|---|
| C[C@]12OC[C@H](OP1)O2 | 0 |
| C=C(O)OPC(C)=O | 16 |
| CC(=P)OCC(=O)O | 16 |
| C=C(OC)POC=O | 29 |
| C=C1OCC(O)OP1 | 33 |
| C=C(OCC=O)PO | 64 |
| C=C=POC(O)CO | 110 |